Easiest reactions found, calculated (electronic energies, gas phase; products apart; closed-shell steps only)

product, barrier, reaction energy (eV)

Reactions of C=C(S)C(=O)SC(O)CC
C=C(S)C(O)=S.CCC=O	0.93 ± 0.03	0.94 ± 0.03
CCC(O)S/C(O)=C1\CS1	2.08 ± 0.09	1.16 ± 0.03
CC[C@@H]1OC[C@H](S)C(=O)S1	2.57 ± 0.03	-0.13 ± 0.03
CC[C@@H]1OC[C@@H](S)C(=O)S1	2.58 ± 0.03	-0.13 ± 0.03
C=C(S)C(=O)S/C=C/C.O	3.53 ± 0.03	0.68 ± 0.03  (loss of water)

* * *

Reactions of OCC1COC(CF)=NC1=S
C=O.FCC1=NC(S)=CCO1	1.93 ± 0.03	1.22 ± 0.03  (loss of formaldehyde)
FC[C@]12NC(=S)[C@H](CO1)CO2	2.19 ± 0.04	-0.52 ± 0.03
C=CCO.O=C(CF)N=C=S	2.20 ± 0.03	0.81 ± 0.03  (retro-[4+2] cycloaddition)
OCC1=C(S)N=C(CF)OC1	2.46 ± 0.03	0.35 ± 0.03
O=C[C@@H]1CO[C@@H](CF)N=C1S	2.47 ± 0.03	0.18 ± 0.03
OCC1=C([S-])[NH+]=C(CF)OC1	3.79 ± 0.03	0.77 ± 0.03  (hydrogen shift)

* * *

Reactions of O=C(C[S-])C(O)c1ccncc1
[O-]/C(CS)=C(/O)c1ccncc1	2.61 ± 0.04	0.48 ± 0.04

* * *

Reactions of CC1=CC=N[C@@]1(N)[C@H](C)NP
C[C@H](NP)[C@@]1(C)C=CN=C1N	1.43 ± 0.03	-0.12 ± 0.03  ([1,5] shift of a group)
C/C=N\P.Cc1cc[nH]c1N	2.33 ± 0.03	0.66 ± 0.03

* * *

Reactions of C/N=C/C(C)(C)OCPC
C/N=C/C(C)(C)O.C=PC	2.48 ± 0.03	0.45 ± 0.03
C=C(C)/C=N/C.CPCO	2.79 ± 0.03	0.62 ± 0.03
C=NC=C(C)C.CPCO	3.84 ± 0.03	0.69 ± 0.03

* * *

Reactions of F[C@@]1(S)SC[C@]2(CN2)C1=S
C=[NH+]C1=C([S-])C(F)(S)SC1	1.63 ± 0.09	-0.13 ± 0.03  (ring opening)
F[C@@]12SC[C@]3(CN3)[C@]1(S)S2	1.64 ± 0.03	0.27 ± 0.03
F.S=C1SCC2(CN2)C1=S	1.69 ± 0.03	-0.02 ± 0.03  (loss of hydrogen fluoride)
FC(=S)C(=S)C1(CS)CN1	1.70 ± 0.03	0.59 ± 0.03
C=NC1=C(S)C(F)(S)SC1	2.15 ± 0.03	-0.32 ± 0.03
NCC1=CSC(F)(S)C1=S	2.92 ± 0.03	-0.72 ± 0.03

* * *

Reactions of C1=CC=CN=1
N#CC1C=C1	0.88 ± 0.09	-1.48 ± 0.09  ([1,3] shift of a group)

* * *

Reactions of CSC(F)(Cl)C(N)N
CSC(F)=C(N)N.Cl	1.97 ± 0.02	0.46 ± 0.02  (loss of hydrogen chloride)
CSC(F)C(N)(N)Cl	2.55 ± 0.02	-0.15 ± 0.02
CSC(F)(Cl)C=N.N	2.56 ± 0.02	0.77 ± 0.02  (loss of ammonia)
CSC(F)Cl.N=CN	2.64 ± 0.02	0.64 ± 0.02
CSC(Cl)=C(N)N.F	2.66 ± 0.02	0.08 ± 0.02  (loss of hydrogen fluoride)
CC(F)(SCl)C(N)N	2.75 ± 0.03	0.06 ± 0.02
CF.NC(N)C(=S)Cl	3.84 ± 0.03	1.01 ± 0.02  (loss of fluoromethane)